Partners for CC(=O)O/C=C\C=O: lowest calculated barriers found (electronic energies, gas phase; relative to separate molecules)

- methylborane → C[BH-]1[O+]=C(C)OC1CC=O (barrier 0.24 ± 0.03 eV, reaction energy -2.08 ± 0.03 eV)
- formic acid → CC(=O)O/C=C\C(O)OC=O (barrier 0.55 ± 0.02 eV, reaction energy -0.30 ± 0.02 eV)
- methyl vinyl ether → CO[C@H]1C[C@H](OC(C)=O)C=CO1 (barrier 0.97 ± 0.02 eV, reaction energy -1.46 ± 0.02 eV)
- phosphine → CC(=O)O/C=C\C(O)P (barrier 1.85 ± 0.03 eV, reaction energy -0.42 ± 0.03 eV)
- pyrrole → CC(=O)O[C@H](C=C=O)[C@@H]1CC=CN1 (barrier 1.87 ± 0.04 eV, reaction energy -0.04 ± 0.04 eV)